Computed reactions, easiest found (electronic energies, gas phase; reactants and products apart; closed-shell steps only)

{
  "reactant": "C[C@]12O[C@H]1[C@H]2P.O=C1SNC1F",
  "reactions_kcal_mol": [
    {
      "product": "C[C@]12O[C@H]1[C@H]2P[C@@]1(O)SN[C@@H]1F",
      "barrier": 43.8,
      "reaction_energy": -11.8,
      "error": 0.9,
      "type": "addition"
    }
  ]
}

{
  "reactant": "C[SiH2]C1(C)N=C(O)N1C",
  "reactions_kcal_mol": [
    {
      "product": "C/N=C(O)/N=C(/C)[SiH2]C",
      "barrier": 21.1,
      "reaction_energy": -12.5,
      "error": 0.7,
      "type": "ring opening"
    },
    {
      "product": "C/N=C(O)/N=C(\\C)[SiH2]C",
      "barrier": 28.2,
      "reaction_energy": -6.9,
      "error": 0.6,
      "type": "ring opening"
    },
    {
      "product": "C=C([SiH2]C)N(C)C(=N)O",
      "barrier": 72.1,
      "reaction_energy": -11.8,
      "error": 0.7
    }
  ]
}

{
  "reactant": "C=CC(C)(C=C)/C(F)=C\\F",
  "reactions_kcal_mol": [
    {
      "product": "C#C.C/C=C(C)\\C(F)=C/F",
      "barrier": 68.3,
      "reaction_energy": 32.6,
      "error": 0.7,
      "type": "loss of acetylene"
    }
  ]
}

{
  "reactant": "CCCC(C)C(=C=O)CC",
  "reactions_kcal_mol": [
    {
      "product": "CCC[C@H]1C[C@]1(C=O)CC",
      "barrier": 59.8,
      "reaction_energy": 1.8,
      "error": 0.4
    },
    {
      "product": "C/C=C(/C=O)CC.C=CC",
      "barrier": 61.0,
      "reaction_energy": 17.1,
      "error": 2.0,
      "type": "loss of propene"
    },
    {
      "product": "CCC1(C=O)[C@H](C)C[C@H]1C",
      "barrier": 64.5,
      "reaction_energy": 1.2,
      "error": 2.0
    },
    {
      "product": "CC[C@H]1C(=O)CCC[C@H]1C",
      "barrier": 64.6,
      "reaction_energy": -26.2,
      "error": 0.4
    },
    {
      "product": "C=CCCC.CCC#CO",
      "barrier": 71.3,
      "reaction_energy": 54.2,
      "error": 0.4
    },
    {
      "product": "C=CCCC.CCC=C=O",
      "barrier": 87.2,
      "reaction_energy": 24.6,
      "error": 0.5
    }
  ]
}

{
  "reactant": "CC[Si@H](SC)[C@@H](C)[SiH3]",
  "reactions_kcal_mol": [
    {
      "product": "CC[SiH2]C(C)[SiH2]SC",
      "barrier": 56.5,
      "reaction_energy": 1.6,
      "error": 0.6
    },
    {
      "product": "C/C=[Si](/CC)SC.[SiH4]",
      "barrier": 65.6,
      "reaction_energy": 52.6,
      "error": 0.6
    },
    {
      "product": "C=S.CC[SiH2]C(C)[SiH3]",
      "barrier": 73.2,
      "reaction_energy": 51.7,
      "error": 0.6
    },
    {
      "product": "CC[Si@@H]1SC[SiH2][C@@H]1C.[H][H]",
      "barrier": 80.2,
      "reaction_energy": 9.3,
      "error": 0.6,
      "type": "loss of hydrogen"
    },
    {
      "product": "C/C=[SiH]\\C(C)[SiH3].CS",
      "barrier": 80.3,
      "reaction_energy": 67.7,
      "error": 0.6,
      "type": "loss of methanethiol"
    },
    {
      "product": "CC.CS/[SiH]=C(\\C)[SiH3]",
      "barrier": 85.6,
      "reaction_energy": 45.4,
      "error": 0.6,
      "type": "loss of ethane"
    },
    {
      "product": "CC[Si]([SiH3])(CC)SC",
      "barrier": 101.5,
      "reaction_energy": 0.0,
      "error": 0.6
    }
  ]
}

{
  "reactant": "CO[C@]1(C)CO[C@H]2C[C@]21C",
  "reactions_kcal_mol": [
    {
      "product": "C=C1OC[C@@](C)(OC)[C@@H]1C",
      "barrier": 66.5,
      "reaction_energy": -12.0,
      "error": 0.4
    },
    {
      "product": "C=C1[C@H](C)OC[C@@]1(C)OC",
      "barrier": 75.3,
      "reaction_energy": -7.5,
      "error": 2.0
    },
    {
      "product": "C=C1CCOCC1(C)OC",
      "barrier": 80.0,
      "reaction_energy": -4.3,
      "error": 2.0
    },
    {
      "product": "COC(C)(CO)C1(C)C=C1",
      "barrier": 82.1,
      "reaction_energy": 34.5,
      "error": 0.4
    },
    {
      "product": "COC(C)(C=O)C1(C)CC1",
      "barrier": 97.3,
      "reaction_energy": -1.0,
      "error": 2.0
    }
  ]
}

{
  "reactant": "C=C(C)OP.CC12CN1NS2",
  "reactions_kcal_mol": [
    {
      "product": "CC(C)(CC12CN1NS2)OP",
      "barrier": 90.4,
      "reaction_energy": -23.1,
      "error": 0.8,
      "type": "addition"
    }
  ]
}

{
  "reactant": "CSC1(O)C/C1=C/O",
  "reactions_kcal_mol": [
    {
      "product": "CSC1=C(C=O)C1.O",
      "barrier": 40.6,
      "reaction_energy": 12.6,
      "error": 0.6,
      "type": "loss of water"
    }
  ]
}